Substituent effects on [R]C(=C)C with hydrazine (addition), calculated (gas phase, no zero-point energy; relative to separate molecules; closed-shell steps only; lowest routes found; machine-learned potential)

R = amino: C=C(C)N.NN → CC(C)(N)NN

| R | barrier (kJ/mol) | reaction energy (kJ/mol) |
|---|---|---|
| mercapto | 202 ± 2 | -103 ± 2 |
| amino | 213 ± 2 | -88 ± 2 |
| 4-fluorophenyl | 217 ± 4 | -81 ± 4 |
| aminomethyl | 221 ± 2 | -88 ± 2 |
| fluoromethyl | 204 ± 2 | -101 ± 2 |